Addition, calculated (gas phase, electronic energies; relative to separate molecules; closed-shell steps only; machine-learned potential)

(reaction energy, barrier; eV)
COC=O.c1ccoc1 | O=COCC1C=CCO1 | -0.22 ± 0.02 | 2.79 ± 0.02
C=[N+](C)[O-].O=Cc1ccc(Cl)cc1 | C=[N+]([O-])C[C@H]1C=C(C=O)C=C[C@@H]1Cl | 0.33 ± 0.04 | 2.01 ± 0.04
CP(C)C=O.S | C[PH](C)(S)C=O | 0.67 ± 0.02 | 1.18 ± 0.02
C=C/C=C/OC.CC(=O)CC=O | C=CCC(OC)OC(=C)CC=O | -0.05 ± 0.02 | 1.77 ± 0.02
CC(C)C=O.CP(C)C | C=P(C)(C)OCC(C)C | -0.16 ± 0.03 | 2.42 ± 0.03
C=CC=O.O | O/C=C\CO | -0.19 ± 0.01 | 1.17 ± 0.01
C#CC=O.F | OC=C=CF | -0.20 ± 0.02 | 1.50 ± 0.02
C1=CCC=C1.CC#CC=O | CC#CC(O)C1C=CC=C1 | -0.65 ± 0.02 | 1.18 ± 0.02
O=Cc1ccc(C(F)(F)F)cc1.S | O/C=C1/C=CC(C(F)(F)F)=CC1S | 0.63 ± 0.04 | 1.43 ± 0.04
Br.c1coc(C2CO2)c1 | Br[C@H]1C=C[C@H]([C@H]2CO2)O1 | -0.10 ± 0.03 | 1.07 ± 0.03
NC=O.Oc1ccccc1 | O=CNC1C=C(O)C=CC1 | 0.56 ± 0.03 | 3.16 ± 0.03
NCC=O.O=[O+][O-] | O=CCNOOO | -0.79 ± 0.02 | 0.87 ± 0.09
CC(=O)c1ccco1.Cl | CC(=O)C1=CCC(Cl)O1 | -0.01 ± 0.03 | 1.77 ± 0.03
CP(C)C.CP(C)C=O | CP(C)CC(O)P(C)C | -0.63 ± 0.03 | 3.54 ± 0.09
Clc1ccco1.O=CO | O=CO[C@H]1C=CO[C@@H]1Cl | -0.05 ± 0.03 | 1.83 ± 0.03